Isomers by computed energy, kJ/mol (gas phase, no zero-point energy; best shapes found; from a machine-learned potential, ±3 kJ/mol)

isomer,energy
CCS(=O)OCC(=O)OC,0
COC(=O)COCS(C)=O,45
CO/C(O)=C/OCS(C)=O,145
COC(=O)CO[CH-][S+](C)O,175
[CH2-][S+](O)COCC(=O)OC,175
CO/C(O)=C\OCS(C)=O,185
COC1(O)CO[CH-][S+](C)O1,245

isomer,energy
CC1=NC(=N)CC1,0
CC1=CCC(N)=N1,4
CC1=NC(N)=CC1,21
CC1=NC(N)C=C1,43
C/C=C(/C)N=C=N,80

isomer,energy
CCC1=NCCCC(=O)C1,0
CCC1=N[C@H]2CC[C@@]2(C)O1,25
C=C1CCCN=C(CC)O1,54
C=CCC/C=N\C(=O)CC,64
CC=C=NCCCC(C)=O,107
C=CC(=C)OC(CC)N=C,151

isomer,energy
CC(=O)CCOCC(C)=O,0
CC(=O)CCOCCC=O,20
CC(=O)CCO/C=C/CO,59
CC(=O)CCO/C=C\CO,63
CC(=O)CCOCC1CO1,117
C=C(O)CCOCC1CO1,160

isomer,energy
C/C=C1/CN[SiH2]1,0
C/C=C(\[SiH3])C=N,31
C=C/C([SiH3])=C/N,37
CC1NC=C1[SiH3],103

isomer,energy
C[C@H]1CN[C@@H](S)[C@H](Cl)C1,0
CC(CCCl)CNC=S,12
C[C@H]1C[NH2+][C@@H]([S-])[C@H](Cl)C1,54

isomer,energy
CCC(=O)C(C)C=N,0
CO[C@H]1CN=C[C@H]1C,52
C=C(OC)/C(C)=C\N,75
C=C(OC)C(C)C=N,88

isomer,energy
N#CCCOCON=O,0
N#CCCOC[N+](=O)[O-],10
N#CCCO/C=[N+](\[O-])O,70

isomer,energy
CC[Si](C)(C)OCCF,0
C[Si](C)(C)COCCF,146
COCC(F)[Si](C)(C)C,147

isomer,energy
C=C1CC(=O)C(C#N)=N1,0
C=C/C=N\C(=C=O)C#N,113
N#CC(=C=O)N=C1CC1,186
N#C/C(C=O)=N\C1=CC1,256